Isomers, calculated energies in kcal/mol (electronic energies, gas phase; best shapes found; ±0.7 kcal/mol)

| isomer | energy |
|---|---|
| Nc1ccc(CC=[NH2+])cc1 | 0.0 |
| NCC=C1C=CC(=[NH2+])C=C1 | 9.9 |
| N=CCC1=CCC(=[NH2+])C=C1 | 18.4 |
| N=C1C=CC(CC=[NH2+])=CC1 | 34.7 |
| NC1=CCC2(C=C1)CC=[NH+]2 | 43.4 |
| [NH2+]=CCC1=C[C@H]2N[C@H]2C=C1 | 44.0 |

| isomer | energy |
|---|---|
| C=CC(=O)C(C)(C)P | 0.0 |
| C=CC1(O)PC1(C)C | 10.8 |
| CC(C)(P)C1=CCO1 | 25.7 |